[1,2] hydrogen shift, calculated (gas phase, no zero-point energy; closed-shell steps only; from a machine-learned potential)

barrier, reaction energy in kJ/mol
CS(=O)(=O)C/N=C/CN>>CS(=O)([O-])=C/[NH+]=C/CN  321 ± 3  99 ± 3
COC(=O)C/N=C/C(F)F>>CO/C([O-])=C/[NH+]=C/C(F)F  274 ± 3  61 ± 3
FC(F)(F)/C=N/Cc1ccco1>>FC(F)(F)[CH-]/[NH+]=C\c1ccco1  264 ± 4  78 ± 4
C[Si](C)(C)C/N=C\CO>>C[Si](C)(C)CN[C]CO  324 ± 3  116 ± 3
CP(C)/C=N\CC(F)F>>CP(C)#CNCC(F)F  330 ± 3  137 ± 3
C/N=C/C(C)(C)C>>[CH2-]/[NH+]=C/C(C)(C)C  315 ± 2  155 ± 2
C[C+]1CCC(c2ccncc2)C1>>C[C@H]1[CH+][C@@H](c2ccncc2)CC1  76 ± 4  53 ± 4
C=NC>>C=[NH+][CH2-]  302 ± 1  132 ± 1
CS(=O)(=O)C/N=C\c1ccncc1>>CS(=O)(=O)CN[C]c1ccncc1  355 ± 4  140 ± 4
C[C+]1CCC(C(C)C)C1>>CC(C)[C@H]1C[CH+][C@H](C)C1  78 ± 2  53 ± 2
C=C(C)/C=N\C>>C=[NH+][CH-]C(=C)C  281 ± 2  96 ± 2
C[C+]1CCC(CF)C1>>C[C@H]1[CH+]C[C@H](CF)C1  92 ± 2  60 ± 2
O=C(O)C/C=N\Cc1ccncc1>>O=C(O)C/C=[NH+]\[CH-]c1ccncc1  286 ± 4  78 ± 4
C/N=C\C#N>>C=[NH+][CH-]C#N  272 ± 1  90 ± 2
CC/N=C/P(C)C>>C[CH-]/[NH+]=C/P(C)C  286 ± 2  99 ± 2